Computed activation energies (gas phase, no zero-point energy; machine-learned potential, ±2 kJ/mol)

C[C:1](C)([Br:2])[O:3][CH2:4]N>>C[C:1](C)=[O:3].[Br-:2].[NH2+]=[CH2:4]
broken C1–Br2, O3–C4
barrier 79 kJ/mol

C[C:1](OCN)([CH3:2])[Br:3]>>C[C:1](OCN)=[CH2:2].[BrH:3]
broken C1–Br3, C2–H4; formed Br3–H4
barrier 141 kJ/mol

CC(C)(Br)[O:1][CH2:2][NH2:3]>>CC(C)(Br)[OH:1].[CH2:2]=[NH:3]
broken O1–C2, N3–H4; formed O1–H4
barrier 207 kJ/mol

C[C:1](Br)([CH3:2])[O:3]CN>>C[C:1](Br)=[CH2:2].NC[OH:3]
broken C1–O3, C2–H4; formed O3–H4
barrier 322 kJ/mol